Easiest reactions found, calculated (electronic energies, gas phase; products apart; machine-learned potential)

Reactions of CN(C)CNC(=O)CN
→ C[NH+](C)C/N=C(\[O-])CN: barrier 43.8 ± 0.6 kcal/mol   reaction energy 30.3 ± 0.6 kcal/mol  ([1,3] hydrogen shift)
→ CN(C)CN/C(O)=C\N: barrier 66.0 ± 0.6 kcal/mol   reaction energy 21.4 ± 0.6 kcal/mol  ([1,3] hydrogen shift)
→ C=NC.CNC(=O)CN: barrier 80.0 ± 2.1 kcal/mol   reaction energy 17.3 ± 0.6 kcal/mol
→ CN.CN(C)CN=C=O: barrier 88.6 ± 0.6 kcal/mol   reaction energy 20.3 ± 0.6 kcal/mol  (loss of methylamine)